Isomers, calculated energies in kcal/mol (electronic energies, gas phase; best shapes found; machine-learned potential, ±0.7 kcal/mol)

CC1=CC=CB(S)O1  0.0
C=C1C=CCB(S)O1  12.0
SB1C=C[C@@H]2C[C@@H]2O1  24.6
CC1=[O+]B([S-])CC=C1  36.9
CC1=[O+]B([S-])C=CC1  40.7
CC1(S)C=CC=BO1  81.9

CC(=O)C[C@@H](C)N[C@@H](O)F  0.0
C=C(O)C[C@@H](C)N[C@@H](O)F  10.4
C[C@@H]1C[C@](C)(O)N1[C@@H](O)F  13.3

O=[N+]([O-])NC1CCCCC1  0.0
[O-]/[N+](O)=N\C1CCCCC1  8.1
N=[N+]([O-])OC1CCCCC1  12.8

CC1CC=C(CCO)S1  0.0
OCC/C=C/CCC=S  22.6
OCC/C=C\CCC=S  25.5
C=CSC(C=C)CCO  26.4
C=C[C-](CCO)/[S+]=C\C  53.4

CC(C=O)NCO  0.0
C/C(CO)=N\CO  1.4
CC1(NCO)CO1  12.5

CS(=O)CC(=O)Oc1ccccc1  0.0
CS(=O)C1C(=O)OC2=CCC=CC21  15.3
[CH2-][S+](O)CC(=O)Oc1ccccc1  29.1

CC(C)=CC(=O)Oc1ccccc1  0.0
C=C(C)CC(=O)Oc1ccccc1  3.6
C=C1CC(=O)O[C@@H]2C=CC=C[C@H]2C1  23.6
C=C(C)/C=C(/O)Oc1ccccc1  24.2
C=C1CC(O)(Oc2ccccc2)C1  30.7
C[C@@]12CC(=O)OC3=C[C@@H]1C=C[C@H]3C2  42.5

CC1=CCC(=O)C(S)(S)C1  0.0
CC1CC=C(C(=S)S)OC1  9.0
C=C(C)CCC(=O)C(=S)S  13.8
C=C(C)CCC1(O)SC1=S  26.0
C=C(C)COC(=C)C(=S)S  33.1
CC12CCC(=C(S)S1)OC2  42.1

C=C[C@@H]1SC[C@@H](N)OC1=O  0.0
NC(C=S)C/C=C\C(=O)O  2.1
C=CC(S/C=C/N)C(=O)O  4.0
C=C/C=C(/O)OC(N)C=S  32.6

C=NP1O[C@@H](C)[C@@H](C)[C@]1(C)N  0.0
CC1=C(C)C(C)(N)PNCO1  21.7
C=NP[C@@](C)(N)[C@H](C)C(C)=O  22.7
C=[NH+][P-][C@@](C)(N)[C@H](C)C(C)=O  34.9